Addition, calculated (gas phase, electronic energies; relative to separate molecules; closed-shell steps only; from a machine-learned potential)

barrier, reaction energy in eV
C=C(S)C(C)=N.CNOC(=O)Cl → C/C(N)=C(\S)CCNOC(=O)Cl: 1.97 ± 0.04, -0.88 ± 0.04
C/C=C/S[SiH3].O=C1OC(Cl)O1 → C=C[C@H](O[C@@H]1O[C@H](Cl)O1)S[SiH3]: 2.53 ± 0.03, 0.72 ± 0.03
FC1C[SiH2]1.O=CB(O)CF → OB(CF)CO[Si@H]1C[C@H]1F: 1.64 ± 0.03, -2.06 ± 0.03
C=CNP.CN1C=CSC1 → C=CNPC1CSCN1C: 1.36 ± 0.03, -0.99 ± 0.03
C#Cc1ccc(C(F)(F)F)cc1.[CH2-][S+](C)C → C[S+](C)C/C=[C-]\c1ccc(C(F)(F)F)cc1: 0.56 ± 0.05, -0.40 ± 0.05
C#CC(C)C=C.NCP → C#CC(C)CCPCN: 2.27 ± 0.03, -1.18 ± 0.03
CC1=CSSC1.N=C1C2SN12 → CC1=CSS[C@H]1N[C@@H]1[C@@H]2SN21: 1.65 ± 0.04, -1.19 ± 0.03
CC(C)=NC=S.CCC(F)CCl → CC(C)(CCC(F)CCl)/N=C\S: 1.90 ± 0.04, -0.55 ± 0.04
CSCC(=O)S.O=C(F)SCP → CSCC(=S)OC(O)(F)SCP: 1.22 ± 0.04, 0.55 ± 0.04
O=CC(O)O.O=c1cccco1 → O=C1CC(C(=O)C(O)O)C=CO1: 2.68 ± 0.02, -0.75 ± 0.02
C=CC1CSP1.S=C1C=NPC1 → SC1(C/C=C2/CSP2)C=NPC1: 0.87 ± 0.04, -0.93 ± 0.04
ClC1CC=NS1.O=CC1(Br)NN1 → O[C@H](N1C=C[C@H](Cl)S1)C1(Br)NN1: 1.41 ± 0.04, -0.29 ± 0.04
C=C(F)C1=NN1.O=C=CC1NO1 → O=C=CC1ON1CC(F)=C1NN1: 2.38 ± 0.04, -0.78 ± 0.04
C=C1C=NC1S.N/N=C/C(N)=O → C=C1[C@H](OC(=N)/C=N/N)N[C@H]1S: 1.61 ± 0.04, -0.01 ± 0.04
C=NCCO.CC(Cl)=C=O → C=C(Cl)C(=O)CNCCO: 1.39 ± 0.03, -1.31 ± 0.03